Calculated reaction energies (electronic energies, gas phase; relative to the pair in contact; products in contact; closed-shell steps only; from a machine-learned potential)

product, reaction energy (kJ/mol)

**C[S-].OCCCl**
CSCCO.[Cl-]	-74 ± 2
C=CO.CS.[Cl-]	-59 ± 2
CC=O.CS.[Cl-]	-72 ± 2
CS.OC[CH-]Cl	188 ± 2

* * *

**OCCF.[Cl-]**
OCCCl.[F-]	31 ± 2
CC=O.F.[Cl-]	-67 ± 2
FCCCl.[OH-]	182 ± 2

* * *

**O=[N+]=O.OCc1ccncc1**
O=[N+]1O[C@@H]2C=N[C@H]1C=C2CO	-16 ± 3
O=[N+]([O-])OCc1cc[nH+]cc1	-175 ± 3

* * *

**CO.[Cl-]**
CCl.[OH-]	222 ± 1

* * *

**C=C[O-].OCCCO**
CC=O.[O-]CCCO	2 ± 1
C=CCO.C=C[O-].O	-19 ± 2
C=COCCCO.[OH-]	88 ± 1

* * *

**Cc1ccc(CO)cc1.O=N[O-]**
Cc1ccc(CON=O)cc1.[OH-]	177 ± 4
Cc1ccc([CH-]ON=O)cc1.O	162 ± 4